Easiest computed reactions found for S=C=NCBr, by partner (electronic energies, gas phase; relative to separate molecules; ±0.03 eV)

- methyl vinyl ether → C=NC(=S)CC(Br)OC (barrier 1.41 eV, reaction energy -0.50 eV)
- hydroxyborane → S=C1[OH+][BH2-]N1CBr (barrier 0.58 eV, reaction energy 0.22 eV)
- hydrogen cyanide → N=CC(=S)/N=C\Br (barrier 1.91 eV, reaction energy 0.13 eV)
- boron trifluoride → FB(F)N(CBr)C(F)=S (barrier 1.03 eV, reaction energy 0.36 eV)
- phosphaethene → CPC(=S)/N=C\Br (barrier 1.09 eV, reaction energy -0.83 eV)
- 2-methoxybutadiene → C=CC1(OC)CC(=S)N1CBr (barrier 0.93 eV, reaction energy -0.62 eV)
- cyclopentadiene → BrC/N=C1\S[C@@H]2C=C[C@H]1C2 (barrier 0.79 eV, reaction energy -0.76 eV)
- pyrrole → S=C(/N=C\Br)C1CC=CN1 (barrier 1.76 eV, reaction energy 0.43 eV)
- methanol → COC(=S)NCBr (barrier 1.31 eV, reaction energy -1.03 eV)
- nitrone → CN1CS/C(=N/CBr)O1 (barrier 0.36 eV, reaction energy -0.89 eV)